Lowest calculated barriers found (gas phase, electronic energies; products apart, ions in contact)

Start: C=NC1(Br)CCN/C1=C\O
- Br.C=NC1=C(C=O)NCC1: ΔE = 0.31 ± 0.03 eV   barrier 0.95 ± 0.03 eV
- O/C=C1\NCC\C1=N/CBr: ΔE = -0.17 ± 0.03 eV   barrier 1.02 ± 0.03 eV
- C=NC1=C(C=O)[NH2+]CC1.[Br-]: ΔE = -0.06 ± 0.03 eV   barrier 1.03 ± 0.03 eV
- O[C@@H]1CN[C@]2(Br)CCN=C12: ΔE = -0.72 ± 0.03 eV   barrier 2.68 ± 0.03 eV
- C=[NH+]C1(Br)CCN/C1=C\[O-]: ΔE = 1.50 ± 0.09 eV   barrier 3.14 ± 0.03 eV

---

Start: CC(OCO)P(C)O
- C=O.CC(O)P(C)O: ΔE = 0.71 ± 0.02 eV   barrier 2.13 ± 0.02 eV
- C/C=[P+](/C)[O-].OCO: ΔE = 0.71 ± 0.02 eV   barrier 2.14 ± 0.02 eV
- C=CP(C)O.OCO: ΔE = 0.72 ± 0.02 eV   barrier 2.72 ± 0.02 eV
- C=PC(C)OCO.O: ΔE = 1.64 ± 0.02 eV   barrier 3.01 ± 0.02 eV
- C.CC(OCO)P=O: ΔE = 0.78 ± 0.02 eV   barrier 3.09 ± 0.02 eV
- CC(=O)P(C)O.CO: ΔE = 0.37 ± 0.02 eV   barrier 3.33 ± 0.03 eV

---

Start: C[C@@]1(F)C[C@H]1C#N
- C=C(F)CC=C=N: ΔE = 0.87 ± 0.02 eV   barrier 2.36 ± 0.02 eV
- C/C(=C\C#N)CF: ΔE = -0.33 ± 0.02 eV   barrier 2.83 ± 0.09 eV
- C=C1CC1C#N.F: ΔE = 1.14 ± 0.02 eV   barrier 3.13 ± 0.02 eV
- CC1=C(C#N)C1.F: ΔE = 1.54 ± 0.02 eV   barrier 3.30 ± 0.02 eV
- CC1=CC1C#N.F: ΔE = 1.48 ± 0.02 eV   barrier 3.36 ± 0.02 eV
- N=C1C[C@@]2(F)C[C@@H]12: ΔE = 1.15 ± 0.02 eV   barrier 4.59 ± 0.02 eV

---

Start: CCC(=O)C(O)CCO
- CC[C@@]1(O)OCC[C@H]1O: ΔE = -0.12 ± 0.02 eV   barrier 1.84 ± 0.02 eV
- C=CO.CC/C(O)=C/O: ΔE = 1.46 ± 0.02 eV   barrier 2.81 ± 0.02 eV
- C=CO.CC/C(O)=C\O: ΔE = 1.67 ± 0.02 eV   barrier 2.94 ± 0.02 eV
- CCC(=O)/C=C/CO.O: ΔE = 0.64 ± 0.02 eV   barrier 3.10 ± 0.02 eV
- C=CC(O)C(=O)CC.O: ΔE = 0.60 ± 0.02 eV   barrier 3.13 ± 0.02 eV
- CC/C(O)=C(\O)CCO: ΔE = 0.52 ± 0.02 eV   barrier 3.18 ± 0.02 eV
- C/C=C(\O)C(O)CCO: ΔE = 0.52 ± 0.02 eV   barrier 3.24 ± 0.02 eV
- CC.O=C1OCCC1O: ΔE = -0.01 ± 0.02 eV   barrier 3.30 ± 0.02 eV
- CCC=O.O/C=C/CO: ΔE = 1.31 ± 0.02 eV   barrier 3.81 ± 0.02 eV
- CC=C=O.OCCCO: ΔE = 1.43 ± 0.02 eV   barrier 3.87 ± 0.02 eV
- C=O.CCC(=O)C(C)O: ΔE = 0.83 ± 0.02 eV   barrier 4.17 ± 0.02 eV
- CCC(=O)C=O.CCO: ΔE = 0.91 ± 0.02 eV   barrier 4.25 ± 0.02 eV